Computed activation energies (gas phase, no zero-point energy; relative to the pair in contact; ±1.1 kcal/mol)

# C/C([O-])=C\N=C=N.N
1. C=C(O)/C=N/[C-]=N.N; barrier 43.1 kcal/mol

# C=[N+]([O-])[O-].O=C1C=C(c2cccs2)C(=O)O1
1. C=[N+]([O-])OC1C(=O)OC([O-])=C1c1cccs1; barrier 6.0 kcal/mol  (addition)
2. C=[N+]([O-])OC(=O)/C=C(\C(=O)[O-])c1cccs1; barrier 8.3 kcal/mol